Computed activation energies (gas phase, electronic energies; relative to separate molecules; closed-shell steps only; machine-learned potential)

Reactions of BO[C@@H]1CNC[C@@H](SC)O1
1. BOC(O)CN/C=C/SC; barrier 297 ± 3 kJ/mol
2. BOC1CNC=CO1.CS; barrier 304 ± 3 kJ/mol
Reactions of CCC(C)P.ClC1=C=NCN1
1. C[C@@H](P)CC[C@@]1(Cl)C=NCN1; barrier 94 ± 9 kJ/mol
Reactions of ClC12N=NN(O[BH2-][N+]3=NCN=C3O1)S2
1. BON1N=NC(Cl)(OC2=NCN=N2)S1; barrier 60 ± 4 kJ/mol
2. [N-]=[N+]=NC1(Cl)OC2=NCN=[N+]2[BH-](O)S1; barrier 140 ± 4 kJ/mol
Reactions of Nc1noc(=O)o1.O=C(Br)C#CO
1. NC1=NOC(O)(C(=C=O)C(=O)Br)O1; barrier 53 ± 4 kJ/mol
Reactions of C=CN(C)C1=CON1C(N)F
1. C=CN(C)/C(C=O)=N\C(N)F; barrier 76 ± 9 kJ/mol
2. C=CN(C)/C(C=O)=N/C(N)F; barrier 113 ± 9 kJ/mol
3. C=CN(C)C1=NOC1.N=CF; barrier 163 ± 3 kJ/mol
4. C=CN(C)C1=CON1C=N.F; barrier 171 ± 3 kJ/mol
Reactions of C=C/C=C(/O)O/C(=C\C)N=C
1. C=CC(CN=C=CC)C(=O)O; barrier 126 ± 3 kJ/mol
2. C=N/C(=C/C)C/C=C\C(=O)O; barrier 151 ± 3 kJ/mol
3. C=C1C=C(O)OC(CC)=NC1; barrier 286 ± 3 kJ/mol
Reactions of CC1([SiH2]NCO)CO1
1. C=N.CC1([SiH2]O)CO1; barrier 152 ± 2 kJ/mol
2. C=O.CC1([SiH2]N)CO1; barrier 193 ± 2 kJ/mol
3. CC(C=O)[SiH2]NCO; barrier 219 ± 9 kJ/mol
4. C=N[SiH2]C1(C)CO1.O; barrier 243 ± 2 kJ/mol
5. C=C(CO)[SiH2]NCO; barrier 245 ± 2 kJ/mol
6. C/C(CO)=[SiH]/NCO; barrier 253 ± 2 kJ/mol
Reactions of COC1N[SiH2]1.N=C1C=C=NC1
1. CO[C@@H]1N[Si@H]1[C@@H]1C=NCC1=N; barrier 32 ± 9 kJ/mol
Reactions of C=C(CF)/C(Cl)=N\C#N
1. FCC1=C(Cl)N=C=NC1; barrier 181 ± 3 kJ/mol
2. N=C1C=C(CF)C(Cl)=N1; barrier 311 ± 3 kJ/mol
3. C=C1C(Cl)=NC(=N)C1F; barrier 353 ± 3 kJ/mol
4. N#C/N=C\C(=C\Cl)CF; barrier 466 ± 9 kJ/mol
Reactions of C=NC(N)N(N)NCN=N
1. C=NC(N)/N=N/CN=N.N; barrier 188 ± 3 kJ/mol
2. CN1NN=CNN(N)C1N; barrier 244 ± 3 kJ/mol
3. C=NC(N)N=N.N=NCN; barrier 262 ± 3 kJ/mol
Reactions of C1=CONCN=1.NOC(=O)NS
1. C1=CONCN=1.NO.O=C=NS; barrier 116 ± 4 kJ/mol
Reactions of CC(C=O)=[N+]=[N-]
1. CC=C=O.N#N; barrier 132 ± 2 kJ/mol
2. CC(=C=O)N=N; barrier 176 ± 2 kJ/mol
3. C=C(C=O)N=N; barrier 251 ± 2 kJ/mol
4. CC(=C=O)[NH+]=[N-]; barrier 260 ± 2 kJ/mol